Calculated reaction path (gas phase, no zero-point energy; from a machine-learned potential, ±4 kJ/mol)

NC(C(=O)NCC(F)F)C(F)F → F.N/C(=C\F)C(=O)NCC(F)F (loss of hydrogen fluoride)

Start (Å)
N -2.63 1.02 -0.04
C -1.52 0.47 0.69
C -0.23 0.87 -0.04
O -0.23 1.78 -0.86
N 0.90 0.21 0.32
C 2.16 0.46 -0.34
C -1.73 -1.03 0.77
F -0.77 -1.62 1.56
F -2.91 -1.26 1.39
C 2.65 -0.78 -1.05
F 2.78 -1.80 -0.15
F 1.75 -1.18 -1.98
H -3.40 1.25 0.57
H -2.33 1.85 -0.53
H -1.42 0.83 1.72
H 0.83 -0.56 0.96
H 2.01 1.26 -1.06
H 2.92 0.76 0.38
H -1.74 -1.52 -0.20
H 3.61 -0.63 -1.53

Saddle point (Å), 278 kJ/mol above the start
N -2.78 1.15 0.36
C -1.59 0.36 0.48
C -0.32 0.87 -0.18
O -0.37 1.75 -1.01
N 0.81 0.26 0.25
C 2.08 0.50 -0.39
C -1.73 -1.05 0.40
F -0.78 -1.11 2.22
F -2.88 -1.58 0.60
C 2.57 -0.75 -1.07
F 2.72 -1.75 -0.16
F 1.67 -1.18 -1.98
H -2.85 1.80 1.13
H -2.71 1.70 -0.49
H -1.23 0.02 1.64
H 0.74 -0.37 1.04
H 1.94 1.28 -1.13
H 2.83 0.81 0.34
H -0.96 -1.73 0.10
H 3.53 -0.61 -1.58

Product (Å), 45 kJ/mol from the start
N -2.60 1.36 0.47
C -1.67 0.36 0.32
C -0.40 0.80 -0.34
O -0.43 1.72 -1.14
N 0.72 0.12 -0.01
C 1.99 0.43 -0.63
C -1.87 -0.92 0.68
F 0.15 -0.47 2.93
F -3.07 -1.28 1.18
C 2.56 -0.78 -1.33
F 2.70 -1.80 -0.45
F 1.71 -1.21 -2.30
H -3.56 1.05 0.52
H -2.45 2.11 -0.18
H -0.69 -0.34 2.55
H 0.72 -0.45 0.82
H 1.82 1.22 -1.36
H 2.71 0.77 0.11
H -1.19 -1.74 0.53
H 3.53 -0.58 -1.78

Changing bonds at start, saddle and product (Å; atoms numbered as listed): C2–H15 1.10, 1.26, 2.53; C7–F8 1.37, 2.05, 3.05; F8–H15 2.54, 1.35, 0.93